Computed reactions, easiest found (gas phase, electronic energies; products apart; ±3 kJ/mol)

From CN(CN=O)C(C)(C)C(N)O

| product | barrier (kJ/mol) | reaction energy (kJ/mol) | kind |
|---|---|---|---|
| CN(CN=O)C(C)(C)C=O.N | 183 | +51 | loss of ammonia |
| CN(CN=O)C(C)(C)C=N.O | 248 | +67 | loss of water |
| COC(N)C(C)(C)NCN=O | 351 | +13 |  |
| CC(C)N(C)CN=O.N=CO | 398 | +55 |  |